Lowest calculated barriers found (gas phase, no zero-point energy; products apart; closed-shell steps only; from a machine-learned potential)

# NNCC(=O)/C=N/O

| product | barrier (kcal/mol) | reaction energy (kcal/mol) |
|---|---|---|
| NN/C=C(O)/C=N/O | 49.2 ± 0.6 | +6.9 ± 0.6 |
| N#CC(=O)CNN.O | 67.6 ± 0.6 | -20.2 ± 0.6 |

---

# CC1=C2C3=P12CCC3

| product | barrier (kcal/mol) | reaction energy (kcal/mol) |
|---|---|---|
| CC#CC1=PCCC1 | 14.2 ± 0.6 | -41.7 ± 0.6 |
| CC1=PCCCC#C1 | 18.8 ± 2.1 | -20.7 ± 0.6 |
| C=CCC1=PC(C)=C1 | 54.0 ± 0.6 | -8.9 ± 0.6 |

---

# C[C@]1(O)[C@@H](C2=CCCC2)N1S

| product | barrier (kcal/mol) | reaction energy (kcal/mol) |
|---|---|---|
| CC(O)(C=C1CCCC1)N=S | 34.1 ± 0.8 | +1.7 ± 2.1 |
| CC(=O)C(NS)C1=CCCC1 | 38.0 ± 0.8 | -18.9 ± 0.8 |
| CC1(O)C(C2=CCCC2)[NH+]1[S-] | 45.2 ± 0.8 | +4.7 ± 0.8 |
| CC(O)/C(=N/S)C1=CCCC1 | 51.8 ± 0.8 | -17.7 ± 0.8 |
| CC1(O)/C(=C2/[CH-]CCC2)[NH+]1S | 66.4 ± 0.8 | +48.0 ± 0.8 |
| CC(O)(CC1=CCCC1)N=S | 79.3 ± 2.2 | -2.5 ± 2.1 |

---

# C=C=C1COCC1(C)Cl

| product | barrier (kcal/mol) | reaction energy (kcal/mol) |
|---|---|---|
| C#CC1=C(C)COC1.Cl | 45.2 ± 0.7 | +14.5 ± 0.6 |
| C=C=C1COCC1=C.Cl | 46.3 ± 0.7 | +19.0 ± 0.6 |
| C=C=C1COC=C1C.Cl | 48.1 ± 0.6 | +10.8 ± 0.7 |
| C=C(Cl)COCC#CC | 56.4 ± 0.6 | +19.3 ± 0.6 |
| C=C[C@]12COC[C@@]1(Cl)C2 | 63.8 ± 0.7 | -5.0 ± 0.6 |
| C=CC(=C)C(C)(Cl)C=O | 74.2 ± 2.1 | -12.8 ± 0.6 |
| C=C=C(C)C(C)(Cl)C=O | 81.0 ± 2.1 | -2.9 ± 0.6 |
| ClC12CCC=C1COC2 | 108.1 ± 0.6 | -23.8 ± 0.6 |

---

# CC/N=C(\C=C\N)CO

| product | barrier (kcal/mol) | reaction energy (kcal/mol) |
|---|---|---|
| C/C=N/C(=C\CN)CO | 39.4 ± 0.6 | +9.5 ± 0.6 |
| C=N/C(=C\C(C)N)CO | 68.9 ± 0.6 | +13.0 ± 0.6 |
| C=O.CC/N=C\C=C\N | 98.9 ± 0.6 | +24.9 ± 0.6 |

---

# C=C(C=N)COC(C)C

| product | barrier (kcal/mol) | reaction energy (kcal/mol) |
|---|---|---|
| C=C(C=N)CO.C=CC | 74.5 ± 0.6 | +17.2 ± 0.6 |
| CC(C)OCC1(C)C=N1 | 78.0 ± 2.1 | +24.4 ± 0.6 |
| C[C@H]1CC[C@@H](C=N)CO1 | 101.5 ± 0.7 | -16.2 ± 0.6 |